Computed activation energies (electronic energies, gas phase; relative to separate molecules; machine-learned potential)

Start: O=C(Cl)OC1COCOC1

| product | barrier (kcal/mol) | kind |
|---|---|---|
| C1=COCOC1.O=C(O)Cl | 51 ± 1 |  |
| O=C1OCC(COCCl)O1 | 72 ± 1 |  |
| [CH]OCC(CO)OC(=O)Cl | 75 ± 1 |  |
| Cl[C@@]12OCOC[C@@H](CO1)O2 | 90 ± 1 |  |

Start: CN=C=NC(C)(C)N

| product | barrier (kcal/mol) | kind |
|---|---|---|
| CC(C)=N.CNC#N | 26 ± 1 |  |
| C=C(C)N.CNC#N | 36 ± 1 |  |
| C=C(C)N=C=NC.N | 75 ± 1 | loss of ammonia |

Start: NCC(Cl)SN(O)CN

| product | barrier (kcal/mol) | kind |
|---|---|---|
| NC/N=[S+]/C(Cl)CN.[OH-] | 47 ± 2 | dissociation |
| NCC(=S)Cl.NCNO | 51 ± 1 |  |
| NCC(S)Cl.NCN=O | 56 ± 2 |  |
| C=N.NCC(Cl)SNO | 60 ± 1 |  |
| C=C(Cl)SN(O)CN.N | 61 ± 1 | loss of ammonia |
| NCN(O)CN.S=CCl | 66 ± 1 |  |

Start: C=C/C(=C/C)NOC

| product | barrier (kcal/mol) | kind |
|---|---|---|
| C=CC(=N)CC.C=O | 27 ± 1 | loss of formaldehyde |

Start: CC(C)C#CC(F)CC#N

| product | barrier (kcal/mol) | kind |
|---|---|---|
| C=C=NC(=C=CF)C(C)C | 54 ± 1 | [3,3] sigmatropic shift |
| CC(C)C#C/C=C/C#N.F | 59 ± 1 | loss of hydrogen fluoride |
| CC(C)C#CC(F)C=C=N | 91 ± 1 |  |
| CC(C)C1=CC(F)C=C=N1 | 100 ± 2 |  |
| CC(C)C1=C=C(F)CC=N1 | 101 ± 1 |  |
| CC(C)C1=C=CCC(F)=N1 | 102 ± 1 |  |

Start: N=CC1(Cl)CS1.NC(=S)/C=C/Cl

| product | barrier (kcal/mol) | kind |
|---|---|---|
| N=C(/C=C/Cl)S[C@@H](N)[C@@]1(Cl)CS1 | 13 ± 1 | addition |
| N/C(S)=C\[C@@H](Cl)/N=C\[C@@]1(Cl)CS1 | 45 ± 1 | addition |
| N=C[C@@]1(Cl)S[C@@H]1[C@@H](Cl)/C=C(/N)S | 47 ± 1 | addition |